Computed reactions and their energies (gas phase, electronic energies; products apart; ±0.6 kcal/mol)

From C/C=C/C(C)(Br)C(C)C

| product | reaction energy (kcal/mol) |
|---|---|
| Br.C=C(/C=C/C)C(C)C | 19.2 |
| Br.C/C=C/C(C)=C(C)C | 17.9 |
| Br.C=C/C=C(\C)C(C)C | 19.4 |
| C/C=C/C(CBr)C(C)C | 3.1 |
| C=CC.CC/C=C(/C)Br | 25.6 |
| C=CC.CC/C=C(\C)Br | 27.0 |
| C[C@H]1C[C@H](C)[C@](C)(Br)C1 | -17.4 |